Computed barriers and reaction energies (gas phase, no zero-point energy; products apart; closed-shell steps only)

CC(N)[C:1]1(C)[CH2:2][O:3][CH2:4]1 → CC(N)[C:1](C)=[CH2:4].[CH2:2]=[O:3] (retro-[2+2] cycloaddition): broken C1–C2, O3–C4; Ea = 285 ± 2 kJ/mol; reaction energy 36 ± 2 kJ/mol

CC1([CH:2]([CH3:1])[NH2:3])COC1 → CC1([CH:2]=[CH2:1])COC1.[NH3:3] (loss of ammonia): broken C1–H4, C2–N3; formed N3–H4; Ea = 291 ± 2 kJ/mol; reaction energy 73 ± 2 kJ/mol

CC1([CH:2]([CH3:1])[NH2:3])COC1 → CC1([CH:2]=[NH:3])COC1.[CH4:1] (loss of methane): broken C1–C2, N3–H4; formed C1–H4; Ea = 355 ± 9 kJ/mol; reaction energy 69 ± 2 kJ/mol

C[CH:1]([NH2:2])[C:3]1(C)COC1 → C[CH:1]=[NH:2].C[CH:3]1COC1 (fragmentation): broken C1–C3, N2–H4; formed C3–H4; Ea = 426 ± 2 kJ/mol; reaction energy 84 ± 2 kJ/mol